Calculated reactions (electronic energies, gas phase; reactants and products apart; closed-shell steps only; from a machine-learned potential)

C[C@H](F)[C@H](C)[O:1][CH2:2][OH:3] → C[C@H](F)[C@H](C)[OH:1].[CH2:2]=[O:3] (loss of formaldehyde): broken O1–C2, O3–H4; formed O1–H4; Ea = 199 ± 2 kJ/mol   ΔE 63 ± 2 kJ/mol

C[C@H:1]([F:2])[C@H:3](C)OCO → C/[CH:1]=[C:3](\C)OCO.[FH:2] (loss of hydrogen fluoride): broken C1–F2, C3–H4; formed F2–H4; Ea = 247 ± 2 kJ/mol   ΔE 58 ± 2 kJ/mol

C[C@H](F)[C@H:1]([CH3:2])[O:3]CO → CC(F)[CH:1]=[CH2:2].OC[OH:3] (fragmentation): broken C1–O3, C2–H4; formed O3–H4; Ea = 304 ± 2 kJ/mol   ΔE 78 ± 2 kJ/mol

C[C@H:1](F)[C@H:2](C)[O:3]CO → C/[C:1](F)=[CH:2]\C.OC[OH:3] (fragmentation): broken C1–H4, C2–O3; formed O3–H4; Ea = 324 ± 2 kJ/mol   ΔE 65 ± 2 kJ/mol


NNc1c(Cl)c[n:2][nH:1]1 → NNc1c(Cl)c[nH:2][n:1]1 ([1,5] hydrogen shift): broken N1–H3; formed N2–H3; Ea = 207 ± 2 kJ/mol   ΔE -7 ± 2 kJ/mol

N[NH:1]c1c(Cl)cn[nH:2]1 → N[NH2+:1]c1c(Cl)cn[n-:2]1 ([1,3] hydrogen shift): broken N2–H3; formed N1–H3; Ea = 234 ± 2 kJ/mol   ΔE 142 ± 2 kJ/mol

NN[c:1]1c(Cl)cn[nH:2]1 → NN[CH:1]1C(Cl)=CN=[N:2]1 ([1,5] hydrogen shift): broken N2–H3; formed C1–H3; Ea = 248 ± 2 kJ/mol   ΔE 124 ± 2 kJ/mol

NNc1[nH][n:1][cH:2]c1Cl → NNc1[nH][nH+:1][c-:2]c1Cl ([1,2] hydrogen shift): broken C2–H3; formed N1–H3; Ea = 320 ± 2 kJ/mol   ΔE 189 ± 2 kJ/mol

NNc1c(Cl)[cH:3][n:2][nH:1]1 → NNC(C(Cl)=[C:3]=[NH:2])=[NH:1] (rearrangement): broken N1–N2, C3–H4; formed N2–H4; Ea = 386 ± 9 kJ/mol   ΔE 72 ± 2 kJ/mol


C(C=[CH2:4])=[CH2:3].[SiH3]C[C:1](Cl)=[O:2] → [SiH3]C[C:1]1(Cl)[O:2][CH2:4]C=C[CH2:3]1 ([4+2] cycloaddition): formed C1–C3, O2–C4; Ea = 132 ± 3 kJ/mol   ΔE -71 ± 3 kJ/mol

C(C=[CH2:3])=[CH2:2].O=C(Cl)C[SiH3:1] → O=C(Cl)C[SiH2:1][CH2:3]/C=C\[CH3:2] (addition): broken Si1–H4; formed Si1–C3, H4–C2; Ea = 133 ± 3 kJ/mol   ΔE -132 ± 3 kJ/mol

C=C[CH:4]=[CH2:3].O=[C:1](C[SiH3])[Cl:2] → C=C[CH:4]([Cl:2])[CH2:3][C:1](=O)C[SiH3] (two become one): broken C1–Cl2; formed C1–C3, Cl2–C4; Ea = 146 ± 3 kJ/mol   ΔE -64 ± 3 kJ/mol

C=C[CH:3]=[CH2:4].O=[C:1](C[SiH3])[Cl:2] → C=C[CH:3]([C:1](=O)C[SiH3])[CH2:4][Cl:2] (two become one): broken C1–Cl2; formed C1–C3, Cl2–C4; Ea = 168 ± 3 kJ/mol   ΔE -60 ± 3 kJ/mol

C=[CH:4]C=[CH2:3].[SiH3]C[C:1](Cl)=[O:2] → C=[C:4]=C[CH2:3][C:1](Cl)(C[SiH3])[OH:2] (addition): broken C4–H5; formed C1–C3, O2–H5; Ea = 196 ± 3 kJ/mol   ΔE 21 ± 3 kJ/mol

C=C[CH:3]=[CH2:2].O=C(Cl)[CH2:1][SiH3] → C=C[C@H:3]([C@@H:1]([SiH3])C(=O)Cl)[CH3:2] (addition): broken C1–H4; formed C1–C3, H4–C2; Ea = 215 ± 9 kJ/mol   ΔE -84 ± 3 kJ/mol